Calculated reactions, lowest barriers found (gas phase, electronic energies; from a machine-learned potential, ±2 kJ/mol)

Reactant: O=C/N=C1/CNSC1
Product: O/C=N\C1=CSNC1
Barrier: 129 kJ/mol
Reaction energy: +4 kJ/mol